Isomers, calculated energies in kJ/mol (gas phase, no zero-point energy; best shapes found)

isomer,energy
FCN1C=NNC1,0
C=[NH+][N-]/C=N/CF,81 ± 2
[C-]#[N+]NCNCF,106 ± 2
FCN1[CH-][NH+]=NC1,113 ± 2

isomer,energy
CCO/C(C=C=O)=C/S,0
C#CO/C(=C\S)OCC,192 ± 3
C=C=[O+]/C(=C\[S-])OCC,302 ± 9

isomer,energy
CP1C[C@](Br)(CS)[C@H](Cl)CO1,0
C=C(Cl)C(Br)(CS)CP(C)O,53 ± 3
CPC[C@](Br)(CS)[C@H](Cl)C=O,111 ± 3
C/P=C/[C@](Br)(CS)[C@H](Cl)CO,143 ± 3

isomer,energy
N#C/C(Br)=C1/CC1=O,0
N#C/C(Br)=C1\CC1=O,1 ± 2
C=C1[C]OC1(Br)C#N,158 ± 2
N#CC1(Br)OC2=C1C2,296 ± 2

isomer,energy
CCSC1=CCCS1,0
C/C=C\C(=S)SCC,34 ± 2
C=CCC(=S)SCC,44 ± 2
CCSC(=S)C1CC1,51 ± 2
CCSC1=C[CH-]C[SH+]1,222 ± 2

isomer,energy
CNC1=CC(O)C=C1,0
CNC1=CC(C=O)C1,52 ± 2
CNC1=CCC1C=O,55 ± 2
CNC1C=C/C1=C\O,124 ± 2
CNC1=C[C@H]2[C@H](O)[C@@H]12,175 ± 2